Calculated relative energies of isomers, kJ/mol (gas phase, no zero-point energy; best shapes found; from a machine-learned potential, ±2 kJ/mol)

isomer,energy
COC(=O)C(C)CC=O,0
COC/C=C\C(=O)OC,97
COC(=O)[C@@H]1C[C@@H]1OC,127
COC1=CCC(OC)O1,136
COC(=CCC=O)OC,165

isomer,energy
C[C@@]1(CO)S[C@H]1C=O,0
C=C1CO[C@@H](O)[C@H]1S,4
C=C1CO[C@@H](O)[C@@H]1S,6
C=C(CO)C(S)C=O,35
C=C(CO)/C(S)=C/O,44
C=C(CO)[C@@H]1S[C@H]1O,61
C[C@@]1([C@@H](S)C=O)CO1,70

isomer,energy
CC(Cl)OC(C)(C)C,0
CC(C)(C)OCCCl,24
CC(C)COCCCl,39

isomer,energy
C=C1CC(C=O)=C(C(C)C)O1,0
CC=C=C1CC(=O)CC1OC,83
C=C1CC(=C/OC)/C(=C\C)O1,103